Loss of methylamine: 6 computed examples (gas phase, electronic energies; products apart; closed-shell steps only; from a machine-learned potential, ±0.03 eV)

barrier, reaction energy in eV
- CN[C@](C)(O)[C@H](F)OC → CN.COC(F)C(C)=O: 1.62, 0.63
- CCN(O)C(C)(N)NC → CCN(O)C(C)=N.CN: 2.41, 0.42
- CNC(C)(C)C(C)C(O)=S → C=C(C)C(C)C(O)=S.CN: 3.03, 0.95
- CNCC(F)=C(C)C → C=C(C)C(=C)F.CN: 3.14, 0.70
- C=CC(=O)N(C)NC → C=CC(=O)N=C.CN: 3.38, 0.26
- CC/N=C/C(C)(S)NC → C/C=N/C=C(\C)S.CN: 3.42, 0.63